Computed reactant, transition state and product (electronic energies, gas phase; machine-learned potential, ±0.6 kcal/mol)

COC=C=CC(C)S → C#CCC(C)S.C=O (loss of formaldehyde)

18
reactant, positions in Å
C 0.77 -2.31 1.46
O -0.46 -1.92 2.03
C -0.86 -0.66 1.71
C -0.20 0.20 0.97
C 0.40 1.09 0.22
C 0.20 1.25 -1.26
C -0.69 0.19 -1.88
S -0.57 2.87 -1.62
H 1.57 -1.64 1.79
H 0.97 -3.32 1.81
H 0.72 -2.29 0.37
H -1.80 -0.41 2.17
H 1.09 1.79 0.68
H 1.17 1.25 -1.75
H -1.67 0.19 -1.41
H -0.80 0.36 -2.95
H -0.25 -0.80 -1.72
H 0.34 3.63 -1.00

18
transition state, 53.5 kcal/mol above the reactant
C 0.97 -1.63 1.22
O -0.12 -1.72 1.91
C -1.20 -0.28 1.91
C -0.76 0.61 1.16
C 0.35 0.76 0.33
C 0.19 0.75 -1.18
C -0.86 -0.24 -1.65
S -0.28 2.39 -1.81
H 1.90 -1.46 1.77
H 1.05 -2.23 0.32
H 0.92 -0.40 0.60
H -1.96 -0.61 2.60
H 1.12 1.45 0.68
H 1.16 0.49 -1.62
H -1.84 0.04 -1.26
H -0.91 -0.27 -2.73
H -0.63 -1.24 -1.28
H 0.80 3.05 -1.37

18
product, 9.8 kcal/mol relative to the reactant
C -0.04 -2.51 2.01
O -0.79 -3.24 2.60
C -1.19 0.55 1.74
C -0.25 0.67 0.99
C 0.88 0.80 0.08
C 0.47 0.90 -1.40
C -0.36 -0.29 -1.84
S -0.50 2.40 -1.75
H 0.72 -1.91 2.53
H -0.07 -2.40 0.91
H 1.52 -0.07 0.19
H -2.02 0.45 2.40
H 1.47 1.67 0.36
H 1.38 0.95 -1.99
H -1.30 -0.33 -1.29
H -0.59 -0.23 -2.91
H 0.18 -1.21 -1.66
H 0.42 3.28 -1.36

Bond lengths, start to saddle to product (Å; atoms in order): C1–H11 1.09, 1.38, 3.42; O2–C3 1.36, 1.80, 3.90; C5–H11 3.40, 1.32, 1.09